Hydrogen shift: 10 computed examples (electronic energies, gas phase; closed-shell steps only; machine-learned potential)

barrier, reaction energy in kcal/mol
CN1CC=CC(N)C1=O → C[NH+]1CC=CC(N)=C1[O-]: 74.5 ± 0.7, 31.7 ± 0.6
C[C@](Cl)(C=O)[C@@H]1CCO1 → C[C@](Cl)(C=O)[C@@H]1[CH-]C[OH+]1: 91.1 ± 0.6, 86.9 ± 0.7
C[SiH2]N1C(=S)SCC1C → C[SiH2][NH+]1C(=S)S[CH-]C1C: 81.5 ± 0.6, 74.3 ± 0.6
CN1C(=O)CO/C1=C1\CC=N1 → CN1C([O-])=COC1C1=[N+]=CC1: 91.6 ± 0.8, 58.8 ± 2.2
BrC1CC2=C1OCC2 → Br[C@H]1C[C@@H]2C[CH-][O+]=C21: 71.9 ± 0.6, 36.2 ± 2.1
CB1NCNCC1C → C[B-]1=NC[NH2+]CC1C: 67.2 ± 0.6, 44.2 ± 0.6
BrC1CC2=C1OCC2 → BrC1CC2=C1[OH+]C[CH-]2: 80.3 ± 0.6, 63.6 ± 0.6
FCC1CCNCC1 → FCC1[CH-]C[NH2+]CC1: 73.1 ± 0.6, 67.6 ± 0.6
COCC1=NN(C)CN1 → COCC1=N[NH+](C)C[N-]1: 56.7 ± 0.6, 22.0 ± 0.6
C[C@H]1CN(C(=O)ON)[C@H]1C → C[C-]1C[NH+](C(=O)ON)C1C: 94.9 ± 0.7, 90.9 ± 0.7